Computed reactions, easiest found (electronic energies, gas phase; reactants and products apart; closed-shell steps only; from a machine-learned potential)

reactant: C=C1CC=C(O)C(=C)C1SC
product: C=C1C=C(C)C(O)=CC1.C=S
barrier: 39.4 ± 0.8 kcal/mol
reaction energy: +23.4 ± 0.8 kcal/mol

reactant: C=C1CC=C(O)C(=C)C1SC
product: C=C1CCC(=O)C(=C)C1SC
barrier: 60.7 ± 0.8 kcal/mol
reaction energy: -6.5 ± 0.8 kcal/mol

reactant: C=C1CC=C(O)C(=C)C1SC
product: C=C1[C@@H](SC)C(=C)[C@]2(O)C[C@H]12
barrier: 70.6 ± 2.1 kcal/mol
reaction energy: +16.1 ± 0.8 kcal/mol

reactant: C=C1CC=C(O)C(=C)C1SC
product: C=C1C(O)=C[C@@H]2C[C@@H]2[C@@H]1SC
barrier: 73.4 ± 2.2 kcal/mol
reaction energy: +8.4 ± 0.8 kcal/mol

* * *

reactant: NC(=S)CO.NCCCON
product: CO.NOCCCNC(N)=S
barrier: 76.9 ± 0.8 kcal/mol
reaction energy: -4.7 ± 0.8 kcal/mol

* * *

reactant: C=C(O)C(C)N(C)CC=N
product: C[C@@H]1N(C)CC(=N)[C@@]1(C)O
barrier: 61.6 ± 0.7 kcal/mol
reaction energy: -20.9 ± 0.7 kcal/mol

reactant: C=C(O)C(C)N(C)CC=N
product: C=CN.C=NC(C)C(=C)O
barrier: 61.7 ± 0.7 kcal/mol
reaction energy: +15.5 ± 0.7 kcal/mol

reactant: C=C(O)C(C)N(C)CC=N
product: CC(=O)C(C)N(C)CC=N
barrier: 63.0 ± 0.7 kcal/mol
reaction energy: -8.2 ± 0.7 kcal/mol

reactant: C=C(O)C(C)N(C)CC=N
product: C=C=C(C)N(C)CC=N.O
barrier: 86.6 ± 0.7 kcal/mol
reaction energy: +28.1 ± 0.7 kcal/mol

reactant: C=C(O)C(C)N(C)CC=N
product: C=C=O.CCN(C)CC=N
barrier: 95.0 ± 0.7 kcal/mol
reaction energy: +19.4 ± 0.7 kcal/mol

* * *

reactant: C[C@@H]1CC[C@]1(C)C(C)(C)F
product: C=C(C)[C@@]1(C)CC[C@H]1C.F
barrier: 55.7 ± 0.7 kcal/mol
reaction energy: +16.1 ± 0.7 kcal/mol

reactant: C[C@@H]1CC[C@]1(C)C(C)(C)F
product: C=C(C)C(C)(C)F.C=CC
barrier: 64.5 ± 2.1 kcal/mol
reaction energy: +19.8 ± 0.7 kcal/mol